Computed barriers and reaction energies (gas phase, no zero-point energy; reactants and products apart; closed-shell steps only; machine-learned potential)

reactant: CC(C)[C@@H:3](CN)[C@H:2](C)[O:1]C
product: CC(C)/[C:3](CN)=[CH:2]/C.C[OH:1]
bonds: broken O1–C2, C3–H4; formed O1–H4
barrier: 70.6 ± 0.7 kcal/mol
reaction energy: 15.2 ± 0.7 kcal/mol

reactant: CO[C@@H:1]([CH3:2])[C@H:3](CN)C(C)C
product: CO/[CH:1]=[C:3](/CN)C(C)C.[CH4:2]
bonds: broken C1–C2, C3–H4; formed C2–H4
barrier: 116.6 ± 0.7 kcal/mol
reaction energy: 17.2 ± 0.7 kcal/mol

reactant: CO[C@@H:1]([CH3:2])[C@H:3](CN)C(C)C
product: CO[CH2:1][C:3](CN)(C(C)C)[CH3:2]
bonds: broken C1–C2, C3–H4; formed C1–H4, C2–C3
barrier: 127.9 ± 0.7 kcal/mol
reaction energy: 0.9 ± 0.7 kcal/mol

reactant: C[C:3](C#N)(C#[C:4]CN)[O:2][CH3:1]
product: C[C:3](=C=[CH:4]CN)C#N.[CH2:1]=[O:2]
bonds: broken C1–H5, O2–C3; formed C4–H5
barrier: 47.0 ± 0.7 kcal/mol
reaction energy: 5.3 ± 0.7 kcal/mol

reactant: C[C:3](C#CCN)(C#[N:4])[O:2][CH3:1]
product: C[C:3](=C=[NH:4])C#CCN.[CH2:1]=[O:2]
bonds: broken C1–H5, O2–C3; formed N4–H5
barrier: 60.1 ± 0.8 kcal/mol
reaction energy: 29.9 ± 0.7 kcal/mol

reactant: C[O:1][C:2](C#N)(C#CCN)[CH3:3]
product: C[OH:1].N#C[C:2](C#CCN)=[CH2:3]
bonds: broken O1–C2, C3–H4; formed O1–H4
barrier: 71.3 ± 0.7 kcal/mol
reaction energy: 13.4 ± 0.7 kcal/mol

reactant: COC(C)(C#N)C#[C:1][CH2:2][NH2:3]
product: COC(C)(C#N)C#[CH:1].[CH2:2]=[NH:3]
bonds: broken C1–C2, N3–H4; formed C1–H4
barrier: 75.0 ± 0.7 kcal/mol
reaction energy: 25.3 ± 0.7 kcal/mol

reactant: COC(C)(C#N)[C:1]#[C:2]C[NH2:3]
product: COC(C)(C#N)/[CH:1]=[C:2]1\C[NH:3]1
bonds: broken N3–H4; formed C1–H4, C2–N3
barrier: 87.6 ± 2.1 kcal/mol
reaction energy: 3.2 ± 0.7 kcal/mol

reactant: COC(C#N)([CH3:1])[C:2]#[C:3]CN
product: COC1(C#N)[CH2:1]/[C:2]1=[CH:3]/CN
bonds: broken C1–H4; formed C1–C2, C3–H4
barrier: 111.2 ± 0.7 kcal/mol
reaction energy: 4.6 ± 0.7 kcal/mol

reactant: C=C(Br)[CH2:1][C:2](=O)[O:3]C=[O:4]
product: C(=[O:3])[OH:4].C=C(Br)[CH:1]=[C:2]=O
bonds: broken C1–H5, C2–O3; formed O4–H5
barrier: 41.3 ± 0.6 kcal/mol
reaction energy: 20.7 ± 0.6 kcal/mol

reactant: C=[C:1]([Br:2])[CH2:3]C(=O)OC=O
product: C=[C:1]=[CH:3]C(=O)OC=O.[BrH:2]
bonds: broken C1–Br2, C3–H4; formed Br2–H4
barrier: 67.7 ± 0.6 kcal/mol
reaction energy: 25.5 ± 0.7 kcal/mol

reactant: C=C(Br)[CH2:1]C(OC=O)=[O:2]
product: C=C(Br)/[CH:1]=C(\OC=O)[OH:2]
bonds: broken C1–H3; formed O2–H3
barrier: 69.7 ± 0.7 kcal/mol
reaction energy: 15.9 ± 0.6 kcal/mol

reactant: O=COC(=O)C[C:2](=[CH2:1])[Br:3]
product: O=COC(=O)C[C:2]#[CH:1].[BrH:3]
bonds: broken C1–H4, C2–Br3; formed Br3–H4
barrier: 70.2 ± 0.6 kcal/mol
reaction energy: 33.0 ± 0.7 kcal/mol

reactant: O=C(C[C:2](Br)=[CH2:1])O[CH:3]=O
product: O=C1C[C:2](Br)([CH3:1])[C:3](=O)O1
bonds: broken C3–H4; formed C1–H4, C2–C3
barrier: 73.8 ± 0.7 kcal/mol
reaction energy: -28.8 ± 0.6 kcal/mol

reactant: CC1=N[C@@:1]2(N)N=C[C@@H:2]12
product: Cc1n[c:1](N)nc[cH:2]1
bonds: broken C1–C2
barrier: 9.8 ± 0.6 kcal/mol
reaction energy: -75.3 ± 0.6 kcal/mol

reactant: CS[c:1]1cc[cH:2]o1.O[C@@]12N[C@@H]1[C:4]2=[CH2:3]
product: CS[C@:1]12C=C[C@H:2](O1)[C@@:4]1([C@H]3N[C@]31O)[CH2:3]2
bonds: formed C1–C3, C2–C4
barrier: 31.5 ± 0.9 kcal/mol
reaction energy: -16.2 ± 0.9 kcal/mol

reactant: N#CC(=O)C1=C[CH2:1][CH2:2]1
product: N#CC(=O)C(C=[CH2:1])=[CH2:2]
bonds: broken C1–C2
barrier: 35.5 ± 0.6 kcal/mol
reaction energy: -7.3 ± 0.6 kcal/mol

reactant: C[Si@:1]1(N)O[C@@H](C[OH:4])[CH:3]=C[O:2]1
product: C[Si@:1]1(N)O[C@H]([CH2:3]C=[O:2])C[O:4]1
bonds: broken Si1–O2, O4–H5; formed Si1–O4, C3–H5
barrier: 50.4 ± 0.7 kcal/mol
reaction energy: -1.6 ± 0.7 kcal/mol

reactant: C[Si@@]1(N)O[CH:1]=C[C@H:2]([CH2:3][OH:4])O1
product: C[Si]1(N)O[CH2:1]C=[CH:2]O1.[CH2:3]=[O:4]
bonds: broken C2–C3, O4–H5; formed C1–H5
barrier: 55.0 ± 0.7 kcal/mol
reaction energy: 25.1 ± 0.7 kcal/mol

reactant: C[Si@]1(N)O[C@@H](C[OH:3])C=[CH:2][O:1]1
product: C[Si@](N)(O[C@@H]1C=[CH:2][O:3]C1)[OH:1]
bonds: broken O1–C2, O3–H4; formed O1–H4, C2–O3
barrier: 72.3 ± 0.7 kcal/mol
reaction energy: 1.1 ± 0.7 kcal/mol

reactant: C[Si@@]1(N)OC=C[C@H:1]([CH2:2][OH:3])O1
product: C[Si]1(N)OC=C[C:1](=[CH2:2])O1.[OH2:3]
bonds: broken C1–H4, C2–O3; formed O3–H4
barrier: 75.4 ± 0.7 kcal/mol
reaction energy: 6.3 ± 0.7 kcal/mol

reactant: C[Si@]1(N)O[C@@H](C[OH:3])[CH:2]=[CH:1]O1
product: C[Si@]1(N)O[C@H]2C[O:3][C@H:2]2[CH2:1]O1
bonds: broken O3–H4; formed C1–H4, C2–O3
barrier: 83.4 ± 0.7 kcal/mol
reaction energy: 15.4 ± 0.7 kcal/mol

reactant: C[Si@@]1(N)OC=C[C@H:1]([CH2:2][OH:3])O1
product: C[Si@@]1(N)OC=C[C@:1]([CH3:2])([OH:3])O1
bonds: broken C1–H4, C2–O3; formed C1–O3, C2–H4
barrier: 91.3 ± 0.7 kcal/mol
reaction energy: -9.1 ± 0.7 kcal/mol

reactant: CC[C@@]1([SH:1])C=C[C@H](OC)[C:2]1=[O:3]
product: CC[C@@]12C=C[C@H](OC)[C@:2]1([OH:3])[S:1]2
bonds: broken S1–H4; formed S1–C2, O3–H4
barrier: 37.8 ± 0.8 kcal/mol
reaction energy: 7.8 ± 0.8 kcal/mol

reactant: CC[C@@]1(S)C=C[C@H:1]([O:2][CH3:3])C1=[O:4]
product: CCC1(S)C=C[CH:1]=C1[OH:4].[O:2]=[CH2:3]
bonds: broken C1–O2, C3–H5; formed O4–H5
barrier: 56.8 ± 0.8 kcal/mol
reaction energy: 17.6 ± 0.8 kcal/mol

reactant: CC[C@@:1]1([SH:2])C=C[C@H](OC)[C:3]1=O
product: CC[C:1](/C=C\C(OC)[CH:3]=O)=[S:2]
bonds: broken C1–C3, S2–H4; formed C3–H4
barrier: 68.7 ± 0.9 kcal/mol
reaction energy: 18.6 ± 0.8 kcal/mol

reactant: CC[C@](C)(CCN)[C@@H:1]([NH2:2])[CH2:3]N
product: CCC(C)(CCN)/[CH:1]=[CH:3]/N.[NH3:2]
bonds: broken C1–N2, C3–H4; formed N2–H4
barrier: 77.6 ± 0.8 kcal/mol
reaction energy: 10.5 ± 0.8 kcal/mol

reactant: CC[C@@](C)([C@@H](N)CN)[CH2:1][CH2:2][NH2:3]
product: CCC(C)(C(N)CN)[CH3:1].[CH2:2]=[NH:3]
bonds: broken C1–C2, N3–H4; formed C1–H4
barrier: 86.0 ± 2.2 kcal/mol
reaction energy: 19.9 ± 0.8 kcal/mol

reactant: C=C(N)/C(C#[C:1]C)=[N:2]/[SH:3]
product: C=C(N)C1=C=[C:1](C)[S:3][NH:2]1
bonds: broken S3–H4; formed C1–S3, N2–H4
barrier: 60.4 ± 0.6 kcal/mol
reaction energy: 2.9 ± 0.6 kcal/mol

reactant: CC#C/C(=N\S)C(=[CH2:1])[NH2:2]
product: CC#C/C(=N\S)C([CH3:1])=[NH:2]
bonds: broken N2–H3; formed C1–H3
barrier: 67.8 ± 0.6 kcal/mol
reaction energy: -2.0 ± 0.6 kcal/mol

reactant: C=C(/C(C#[C:2]C)=N/S)[NH2:1]
product: C=C(C(=C=[CH:2]C)N=[SH+])[NH-:1]
bonds: broken N1–H3; formed C2–H3
barrier: 68.6 ± 2.1 kcal/mol
reaction energy: 49.4 ± 2.1 kcal/mol

reactant: C=[C:1]([NH2:2])/[C:3](C#[C:4]C)=N/S
product: C=[C:1]=[NH:2].C[CH:4]=C=[C:3]=NS
bonds: broken C1–C3, N2–H5; formed C4–H5
barrier: 78.0 ± 0.6 kcal/mol
reaction energy: 47.8 ± 0.6 kcal/mol

reactant: C[C:4]#C/[C:3](=N\S)[C:2](N)=[CH2:1]
product: C[CH:4]=C=[C:3]=NS.N[C:2]#[CH:1]
bonds: broken C1–H5, C2–C3; formed C4–H5
barrier: 86.4 ± 0.6 kcal/mol
reaction energy: 61.9 ± 0.6 kcal/mol

reactant: C=C(/C(=N/S)[C:2]#[C:3]C)[NH2:1]
product: C=C1C(=N/S)/[C:2](=[CH:3]\C)[NH:1]1
bonds: broken N1–H4; formed N1–C2, C3–H4
barrier: 95.6 ± 0.7 kcal/mol
reaction energy: 5.5 ± 0.6 kcal/mol

reactant: C(C1=[CH:2]NO1)=[CH2:1].N[C:3](O)=[C:4]=C=O
product: N[C@:3]1(O)[C@H:2]2NOC2=C[CH2:1][C:4]1=C=O
bonds: formed C1–C4, C2–C3
barrier: 33.0 ± 0.9 kcal/mol
reaction energy: -32.6 ± 0.9 kcal/mol

reactant: C1=C([CH:2]=[CH2:1])ON1.O=C=C=C(O)[NH2:3]
product: O=C=C=C(O)[NH:3][CH2:1][CH2:2]C1=CNO1
bonds: broken N3–H4; formed C1–N3, C2–H4
barrier: 66.6 ± 0.8 kcal/mol
reaction energy: -17.6 ± 0.8 kcal/mol

reactant: CC(C)(N)[CH:1]=[O:2].N/[CH:3]=C/C=[C:4]=O
product: CC(C)(N)[C@@H:1]1[O:2][C:4](=O)C=C[C@@H:3]1N
bonds: formed C1–C3, O2–C4
barrier: 23.5 ± 0.9 kcal/mol
reaction energy: -40.5 ± 0.8 kcal/mol

reactant: CC(C)(N)[CH:1]=[O:2].O=C=C/C=C/[NH2:3]
product: CC(C)(N)[CH:1]([OH:2])[NH:3]/C=C/C=C=O
bonds: broken N3–H4; formed C1–N3, O2–H4
barrier: 31.4 ± 0.8 kcal/mol
reaction energy: -13.9 ± 0.8 kcal/mol